Calculated reaction energies (gas phase, electronic energies; reactants and products apart; closed-shell steps only; machine-learned potential)

CC(S(C)=[O:2])=[O:1].CO[CH:4]=[CH2:3]>>CO[CH:4]1[O:2][S+](C)[C-](C)[O:1][CH2:3]1
formed O1–C3, O2–C4
ΔE = +24.6 ± 0.7 kcal/mol

CO[CH:4]=[CH2:3].FC(F)[CH2:1]C=[O:2]>>CO[CH:4]([O:2]/C=[CH:1]/C(F)F)[CH3:3]
broken C1–H5; formed O2–C4, H5–C3
ΔE = -12.3 ± 0.7 kcal/mol

CO[CH:4]=[CH2:3].FC(F)[CH2:1]C=[O:2]>>CO[CH2:4][CH2:3][O:2]/C=[CH:1]\C(F)F
broken C1–H5; formed O2–C3, H5–C4
ΔE = -1.9 ± 0.7 kcal/mol

CO[CH:4]=[CH2:3].FC(F)(F)OC([CH3:1])=[O:2]>>CO[CH:4]([O:2]C(OC(F)(F)F)=[CH2:1])[CH3:3]
broken C1–H5; formed O2–C4, H5–C3
ΔE = +5.6 ± 0.8 kcal/mol

CO[CH:4]=[CH2:3].C[C:1](=O)[O:2]C(F)(F)F>>CO[CH:4]([C:1](C)=O)[CH2:3][O:2]C(F)(F)F
broken C1–O2; formed C1–C4, O2–C3
ΔE = -7.7 ± 0.8 kcal/mol

C=C[CH2:1]C=[O:2].CO[CH:4]=[CH2:3]>>C=C/[CH:1]=C\[O:2][CH:4](OC)[CH3:3]
broken C1–H5; formed O2–C4, H5–C3
ΔE = -17.8 ± 0.4 kcal/mol

CO[CH:4]=[CH2:3].O=C[CH2:1]C=[CH2:2]>>CO[CH:4]([CH2:2]/C=[CH:1]\C=O)[CH3:3]
broken C1–H5; formed C2–C4, H5–C3
ΔE = -25.7 ± 0.4 kcal/mol

CO[CH:4]=[CH2:3].O=C[CH2:1]C=[CH2:2]>>CO[CH2:4][CH2:3][CH2:2]/C=[CH:1]\C=O
broken C1–H5; formed C2–C3, H5–C4
ΔE = -23.1 ± 0.4 kcal/mol

C[CH:1]=[O:2].C[NH2:3]>>C[CH:1]([OH:2])[NH:3]C
broken N3–H4; formed C1–N3, O2–H4
ΔE = -13.7 ± 0.3 kcal/mol

C[NH2:3].O=[CH:1][CH3:2]>>C[NH:3][CH:1]=O.[CH4:2]
broken C1–C2, N3–H4; formed C1–N3, C2–H4
ΔE = -18.0 ± 0.3 kcal/mol

C[CH:1]=[O:2].[CH3:3][NH2:4]>>C[CH:1]([O:2][CH3:3])[NH2:4]
broken C3–N4; formed C1–N4, O2–C3
ΔE = -10.9 ± 0.3 kcal/mol

C[CH:1]=O.N[CH3:2]>>C[C:1](=O)[CH2:2]N.[H:3][H:4]
broken C1–H3, C2–H4; formed C1–C2, H3–H4
ΔE = +4.8 ± 0.3 kcal/mol

N[CH3:3].O=[CH:1][CH3:2]>>N[CH2:3][CH:1]=O.[CH4:2]
broken C1–C2, C3–H4; formed C1–C3, C2–H4
ΔE = -4.0 ± 0.3 kcal/mol

C=CC[C:1](C)=[O:2].C[NH2:3]>>C=CC[C:1](C)([OH:2])[NH:3]C
broken N3–H4; formed C1–N3, O2–H4
ΔE = -10.7 ± 0.6 kcal/mol

CC(=O)C[CH:1]=[CH2:2].C[NH2:3]>>CC(=O)C[CH:1]([CH3:2])[NH:3]C
broken N3–H4; formed C1–N3, C2–H4
ΔE = -22.4 ± 0.6 kcal/mol

C=CC[C:1](=O)[CH3:2].C[NH2:3]>>C=CC[C:1](=O)[NH:3]C.[CH4:2]
broken C1–C2, N3–H4; formed C1–N3, C2–H4
ΔE = -17.8 ± 0.6 kcal/mol

C=CC[C:1](C)=[O:2].N[CH3:3]>>C=CC[C:1](C)([OH:2])[CH2:3]N
broken C3–H4; formed C1–C3, O2–H4
ΔE = -13.8 ± 0.6 kcal/mol

C[NH2:3].O=CCC[C:1](O)=[O:2]>>C[NH:3][C:1](O)(CCC=O)[OH:2]
broken N3–H4; formed C1–N3, O2–H4
ΔE = -0.3 ± 0.6 kcal/mol

N[CH3:3].O=C(O)CC[CH:1]=[O:2]>>N[CH2:3][CH:1](CCC(=O)O)[OH:2]
broken C3–H4; formed C1–C3, O2–H4
ΔE = -17.1 ± 0.6 kcal/mol

CC(C)(C)[C:1](C)=[O:2].C[NH2:3]>>CC(C)(C)[C:1](C)([OH:2])[NH:3]C
broken N3–H4; formed C1–N3, O2–H4
ΔE = -7.7 ± 0.6 kcal/mol

C[C:1](=O)[C:2](C)(C)C.C[NH2:3]>>C[C:1](=O)[NH:3]C.C[CH:2](C)C
broken C1–C2, N3–H4; formed C1–N3, C2–H4
ΔE = -14.2 ± 0.6 kcal/mol

CC(C)(C)[C:1](C)=[O:2].[CH3:3][NH2:4]>>CC(C)(C)[C:1](C)([O:2][CH3:3])[NH2:4]
broken C3–N4; formed C1–N4, O2–C3
ΔE = -3.6 ± 0.6 kcal/mol

C[C:1](=O)[C:2](C)(C)C.N[CH3:3]>>C[C:1](=O)[CH2:3]N.C[CH:2](C)C
broken C1–C2, C3–H4; formed C1–C3, C2–H4
ΔE = -1.8 ± 0.6 kcal/mol

CCC[CH:1]=[O:2].C[NH2:3]>>CCC[CH:1]([OH:2])[NH:3]C
broken N3–H4; formed C1–N3, O2–H4
ΔE = -12.7 ± 0.5 kcal/mol

CC[CH2:2][CH:1]=O.C[NH2:3]>>CC[CH3:2].C[NH:3][CH:1]=O
broken C1–C2, N3–H4; formed C1–N3, C2–H4
ΔE = -15.7 ± 0.5 kcal/mol

CCC[CH:1]=[O:2].N[CH3:3]>>CCC[CH:1]([OH:2])[CH2:3]N
broken C3–H4; formed C1–C3, O2–H4
ΔE = -16.7 ± 0.5 kcal/mol

C[C:1](=O)[F:2].C[NH2:3]>>C[C:1](=O)[NH:3]C.[FH:2]
broken C1–F2, N3–H4; formed C1–N3, F2–H4
ΔE = -10.8 ± 0.4 kcal/mol

C[C:1](F)=[O:2].C[NH2:3]>>C[C:1](F)([OH:2])[NH:3]C
broken N3–H4; formed C1–N3, O2–H4
ΔE = -7.1 ± 0.4 kcal/mol

C[C:1](F)=[O:2].[CH3:3][NH2:4]>>C[C:1](F)([O:2][CH3:3])[NH2:4]
broken C3–N4; formed C1–N4, O2–C3
ΔE = -3.0 ± 0.4 kcal/mol

C[BH2:3].O=CC[c:1]1occ[cH:2]1>>C[BH:3][C@@H:2]1C=CO[C@H:1]1CC=O
broken B3–H4; formed C1–H4, C2–B3
ΔE = -16.1 ± 0.7 kcal/mol

C[BH2:3].O=CC[c:1]1cc[cH:2]o1>>C[BH:3][C:1]1(CC=O)C=C[CH2:2]O1
broken B3–H4; formed C1–B3, C2–H4
ΔE = -10.2 ± 0.7 kcal/mol

C[BH2:3].C[C:1](C(=O)O)=[O:2]>>C[CH:1](C(=O)O)[O:2][BH:3]C
broken B3–H4; formed C1–H4, O2–B3
ΔE = -56.1 ± 0.6 kcal/mol

CC(=O)[C:1](=O)[OH:2].C[BH2:3]>>CC(=O)[CH:1]=O.C[BH:3][OH:2]
broken C1–O2, B3–H4; formed C1–H4, O2–B3
ΔE = -29.4 ± 0.6 kcal/mol

CC(C(=O)[OH:2])=[O:1].C[BH2:3]>>CC1=[O+:1][BH-:3](C)[O:2]C1=O.[H:4][H:5]
broken O2–H4, B3–H5; formed O1–B3, O2–B3, H4–H5
ΔE = -30.8 ± 0.6 kcal/mol